Calculated reactions (gas phase, electronic energies; machine-learned potential, ±0.8 kcal/mol)

From O/N=C(/Cl)C1(O)CNCCO1

| product | barrier (kcal/mol) | kind |
|---|---|---|
| O.O=N/C(Cl)=C1\CNCCO1 | 39.8 | loss of water |
| O=N/C(Cl)=C(/O)CNCCO | 41.8 |  |
| O=C(CNCCO)/C(Cl)=N\O | 44.7 |  |
| O=CCNC/C(O)=C(/Cl)NO | 61.3 |  |
| O/N=C/Cl.O=C1CNCCO1 | 62.3 |  |
| OCCN/C=C(O)/C(Cl)=N\O | 79.3 |  |